Computed reactions and their energies (gas phase, no zero-point energy; reactants and products apart; closed-shell steps only; from a machine-learned potential, ±0.6 kcal/mol)

# CC(=O)OCCCl.c1cc[nH]c1
1. C[C@]1(OCCCl)O[C@H]2C=C[C@@H]1N2; reaction energy 31.1 kcal/mol
2. C[C@](O)(OCCCl)[C@@H]1C=CN=C1; reaction energy 18.2 kcal/mol
3. CC(O)(OCCCl)n1cccc1; reaction energy 2.1 kcal/mol
4. CC(=O)n1cccc1.OCCCl; reaction energy 4.3 kcal/mol
5. CC(=O)OC[C@H](Cl)[C@@H]1C=CCN1; reaction energy 2.7 kcal/mol
6. O=C(CC1C=CCN1)OCCCl; reaction energy 4.9 kcal/mol


# FC(F)CC(Cl)CCl
1. Cl.FC(F)/C=C/CCl; reaction energy 21.5 kcal/mol
2. Cl.FC(F)C/C=C/Cl; reaction energy 20.4 kcal/mol
3. Cl.FC(F)C/C=C\Cl; reaction energy 19.1 kcal/mol
4. C=C(Cl)CC(F)F.Cl; reaction energy 18.4 kcal/mol
5. F.F/C=C/C(Cl)CCl; reaction energy 23.2 kcal/mol
6. F.F/C=C\C(Cl)CCl; reaction energy 23.8 kcal/mol
7. FC(F)C(CCl)CCl; reaction energy 1.7 kcal/mol
8. FC[C@H](F)[C@@H](Cl)CCl; reaction energy 10.4 kcal/mol